Calculated reactions, lowest barriers found (gas phase, no zero-point energy; reactants and products apart; closed-shell steps only; from a machine-learned potential)

From C=C(N)C(=C)C1=NCC1
1. C=NC(=C)C(=C)C(=C)N; barrier 155 ± 3 kJ/mol, energy change 13 ± 3 kJ/mol  (ring opening)
2. C=C1C(=N)CC12CCN2; barrier 222 ± 3 kJ/mol, energy change 53 ± 3 kJ/mol
3. C=C1[C@@]2(CC=N2)[C@]1(C)N; barrier 277 ± 3 kJ/mol, energy change 126 ± 3 kJ/mol
4. C=C(N)/C(C)=C1\CC=N1; barrier 333 ± 3 kJ/mol, energy change 12 ± 3 kJ/mol  ([1,5] hydrogen shift)

From CC(=C\S)/N=C(\C)CN
1. C/C(CN)=N/C1(C)CS1; barrier 179 ± 3 kJ/mol, energy change 1 ± 3 kJ/mol
2. C/C(CN)=N\C1(C)CS1; barrier 180 ± 3 kJ/mol, energy change -6 ± 3 kJ/mol
3. C=C(CN)/N=C(/C)CS; barrier 180 ± 3 kJ/mol, energy change 12 ± 3 kJ/mol  ([1,5] hydrogen shift)

From Nc1noc(Cl)n1
1. [O-]/C(Cl)=N\C1=N[NH2+]1; barrier 192 ± 2 kJ/mol, energy change 148 ± 2 kJ/mol  ([1,5] shift of a group)
2. N=c1nc(Cl)o[nH]1; barrier 286 ± 2 kJ/mol, energy change 85 ± 2 kJ/mol  ([1,3] hydrogen shift)
3. N=c1[n-]oc(Cl)[nH+]1; barrier 289 ± 2 kJ/mol, energy change 157 ± 2 kJ/mol  ([1,3] hydrogen shift)

From CC1(C)COC1(C)O
1. CC(=O)C(C)(C)CO; barrier 164 ± 1 kJ/mol, energy change -55 ± 1 kJ/mol
2. C=O.CC(C)=C(C)O; barrier 229 ± 1 kJ/mol, energy change 83 ± 1 kJ/mol  (retro-[2+2] cycloaddition)
3. C=C(C)C.CC(=O)O; barrier 232 ± 1 kJ/mol, energy change -43 ± 1 kJ/mol  (retro-[2+2] cycloaddition)
4. C=C1OCC1(C)C.O; barrier 282 ± 1 kJ/mol, energy change 86 ± 1 kJ/mol  (loss of water)

From CC(=S)C(C)=C=CC=O
1. CC(=S)/C(C)=C/C=C=O; barrier 233 ± 3 kJ/mol, energy change -54 ± 3 kJ/mol  ([1,3] hydrogen shift)
2. CC(=S)C1=C(/C=C\O)C1; barrier 239 ± 3 kJ/mol, energy change 94 ± 3 kJ/mol
3. C=C(C(C)=S)C1=CC1O; barrier 261 ± 3 kJ/mol, energy change 129 ± 3 kJ/mol
4. C=C(/C=C\C=O)C(C)=S; barrier 278 ± 3 kJ/mol, energy change -26 ± 3 kJ/mol  ([1,3] hydrogen shift)

From CC(C)=C1NCC(C)O1
1. C=CCNC(=O)C(C)C; barrier 201 ± 3 kJ/mol, energy change -48 ± 3 kJ/mol
2. C=CCNC(O)=C(C)C; barrier 291 ± 3 kJ/mol, energy change 60 ± 3 kJ/mol
3. CC1[CH-][NH+]=C(C(C)C)O1; barrier 340 ± 3 kJ/mol, energy change 156 ± 3 kJ/mol  ([1,4] hydrogen shift)

From CNSCCCl.S=C1CC=NN1
1. CN(SCCCl)C1([S-])CC=N[NH2+]1; barrier 176 ± 4 kJ/mol, energy change 54 ± 4 kJ/mol  (addition)
2. CNSC[C@@H](Cl)[C@]1(S)CC=NN1; barrier 307 ± 4 kJ/mol, energy change -26 ± 4 kJ/mol  (addition)

From CC(=C=O)C(N)(F)OC(C)C
1. CC(=C=O)C(=N)OC(C)C.F; barrier 120 ± 3 kJ/mol, energy change 10 ± 3 kJ/mol  (loss of hydrogen fluoride)
2. CC(=C=O)C(=N)F.CC(C)O; barrier 232 ± 3 kJ/mol, energy change 48 ± 3 kJ/mol
3. CC#CO.CC(C)OC(=N)F; barrier 248 ± 3 kJ/mol, energy change 178 ± 3 kJ/mol
4. C=CC.CC(=C=O)C(N)(O)F; barrier 274 ± 3 kJ/mol, energy change 71 ± 3 kJ/mol  (loss of propene)
5. CC(C)OC(=N)F.CC=C=O; barrier 278 ± 3 kJ/mol, energy change 56 ± 3 kJ/mol